Lowest calculated barriers found (electronic energies, gas phase; relative to the pair in contact; products in contact; closed-shell steps only)

Reactions of C=CC(C)=O.[CH2-]C#N
  C=CC(=C)[O-].CC#N   Ea = 9.0 ± 0.6 kcal/mol   reaction energy -11.8 ± 0.6 kcal/mol
  C=C=C(C)[O-].CC#N   Ea = 17.4 ± 0.6 kcal/mol   reaction energy +7.5 ± 0.6 kcal/mol
  C=C=N.C=CC(=C)[O-]   Ea = 19.9 ± 0.6 kcal/mol   reaction energy +17.7 ± 0.6 kcal/mol
  C=C[C-](C)OCC#N   Ea = 34.6 ± 0.6 kcal/mol   reaction energy +24.0 ± 0.6 kcal/mol
  C#C[N-]C(C)(O)C=C   Ea = 43.3 ± 0.6 kcal/mol   reaction energy +24.1 ± 0.6 kcal/mol

---

Reactions of CC#CCC=O.CC#[O+]
  CC#CC1COC(C)=[O+]1   Ea = 20.1 ± 0.4 kcal/mol   reaction energy -18.3 ± 0.4 kcal/mol

---

Reactions of N#CCCC=O.[C-]#N
  N#CCCC([O-])C#N   Ea = 8.0 ± 0.6 kcal/mol   reaction energy -1.5 ± 0.6 kcal/mol
  C#N.N#CC/C=C\[O-]   Ea = 17.2 ± 0.6 kcal/mol   reaction energy 0.0 ± 0.6 kcal/mol
  N#C/N=[C-]\CCC=O   Ea = 54.2 ± 0.6 kcal/mol   reaction energy +39.0 ± 0.6 kcal/mol

---

Reactions of O=CCCc1ccccc1.[Cl-]
  C=C[O-].ClCc1ccccc1   Ea = 80.0 ± 2.1 kcal/mol   reaction energy +42.5 ± 0.8 kcal/mol